Calculated relative energies of isomers, kJ/mol (electronic energies, gas phase; best shapes found; machine-learned potential, ±3 kJ/mol)

isomer,energy
CN=C=C=CN1SB1N,0
CN=C=C=C=NSBN,4
C/N=C1\C#CNSB1N,29

---

isomer,energy
CC(C)(C)C(=O)/C=C/CO,0
CC(C)(C)C(=O)CC1CO1,50
CC(C)(C)/C(O)=C/C1CO1,72
CC(C)(C)C(O)=C=CCO,103

---

isomer,energy
NC(=O)OCCC=S,0
NSC1CCOC1=O,10
C=CC(SN)C(=O)O,56
NSC1=C(O)OCC1,97
NSC(C=O)CC=O,106
NSC(=C=O)CCO,140

---

isomer,energy
COC1=C=C[SiH2]C(C)C1,0
C=C=C(/C=C(/C)[SiH3])OC,35
C=C=C(/C=C\C[SiH3])OC,42
C#C/C(=C\C(C)[SiH3])OC,50
COC1=C2C[SiH2][C@@H](C)[C@@H]21,63
C#C[C@]1(OC)C[C@@H]([SiH3])C1,77
C#C[C-](CC(C)[SiH3])[O+]=C,228

---

isomer,energy
O=C([SiH3])[C@@H]1C[C@H](O)CO1,0
O=C([SiH3])/C=C/C(O)CO,27
O/C([SiH3])=C\C1[C@@H](O)[C@@H]1O,88
O=C1[SiH2][C@@H]1C[C@@H](O)CO,112
O=C1[SiH2][C@@H]1C[C@H](O)CO,112
OCC(O)/C=C/C(O)=[SiH2],124

---

isomer,energy
NC(O)/C=C/C(=O)Cl,0
N[C@@H](O)[C@H](Cl)C=C=O,39
N[C@@H]1O[C@@H]1CC(=O)Cl,51
NC(O)C=C=C(O)Cl,151